Calculated barriers (electronic energies, gas phase; relative to separate molecules; closed-shell steps only)

Reactions of CCSCC(C)N

| product | barrier (kJ/mol) |
|---|---|
| C=CCSCC.N | 314 ± 2 |
| CCSC(C)CN | 328 ± 2 |
| C.CCS/C=C/N | 445 ± 2 |

Reactions of CC#C/C(Br)=N/O

| product | barrier (kJ/mol) |
|---|---|
| Br.CC#CC#[N+][O-] | 138 ± 2 |
| CC(Br)=C=C=NO | 228 ± 2 |
| Br.C=C=C=C=NO | 273 ± 2 |
| C=C=C=C(Br)NO | 288 ± 2 |

Reactions of CC=C=NCNS

| product | barrier (kJ/mol) |
|---|---|
| C=NS.CCC#N | 123 ± 2 |
| C=[NH+][S-].CCC#N | 163 ± 2 |
| C=N.CC(S)C#N | 205 ± 9 |

Reactions of CCO[C@](C)(S)[C@@H](P)OC

| product | barrier (kJ/mol) |
|---|---|
| CCO.COC(P)C(C)=S | 154 ± 3 |
| CCOC(C)(S)C=P.CO | 215 ± 3 |
| C=C(S)C(P)OC.CCO | 286 ± 3 |
| CCOC(C)=S.COCP | 329 ± 3 |
| C.CCOC(=S)C(P)OC | 372 ± 9 |

Reactions of O=C1CNOC1=O

| product | barrier (kJ/mol) |
|---|---|
| C=N.O=C=O.[C-]#[O+] | 106 ± 2 |
| O=c1o[nH]cc1O | 317 ± 2 |
| O=C=CNO.[C-]#[O+] | 334 ± 2 |
| O=C1ON2CC12O | 346 ± 2 |

Reactions of C[C@H]1CS[C@H](C)[C@@]1(C)O

| product | barrier (kJ/mol) |
|---|---|
| CC1=C(C)C(C)CS1.O | 288 ± 3 |
| C=C1[C@@H](C)CS[C@@H]1C.O | 289 ± 3 |
| CCSCC(C)C(C)=O | 365 ± 3 |
| C.C[C@H]1CS[C@H](C)C1=O | 367 ± 3 |
| CCCSC(C)C(C)=O | 367 ± 3 |
| C=C(O)C(C)CSCC | 444 ± 3 |

Reactions of COC(S)=C=S.CS/C(N)=C\O

| product | barrier (kJ/mol) |
|---|---|
| CO/C(S)=C(\S)C(O)C(=N)SC | 48 ± 4 |
| COC(S)(C=S)O/C=C(/N)SC | 165 ± 4 |

Reactions of FC1CCOO1.[C-]#[N+]CNC=O

| product | barrier (kJ/mol) |
|---|---|
| O=CNC/N=C1/OCCC(F)O1 | 84 ± 4 |
| [C-]#[N+]CNC(=O)OCCC(O)F | 172 ± 9 |